Isomers by computed energy, kcal/mol (gas phase, no zero-point energy; best shapes found; ±0.6 kcal/mol)

isomer,energy
CC(C)C(N)(O)NS,0.0
CC(C)C(N)(S)NO,31.4
CC(C)C([NH3+])([S-])NO,48.6

---

isomer,energy
C=C(O)[C@]1(Cl)COC[C@@H]1O,0.0
C=C(O)C(Cl)(C=O)COC,11.8
C=C1O[C@H](O)[C@@]1(Cl)COC,20.5

---

isomer,energy
C#CCO/C=N/C=C,0.0
C#CCOC1CC=N1,15.9
C1=CO[C@H]2C[C@@H](C=1)N2,18.3

---

isomer,energy
CCN(C)[SiH](C)C[SiH3],0.0
CCN(C)[SiH2]C[SiH2]C,0.6
CC[N+](C)([SiH-]C)[SiH2]C,31.8

---

isomer,energy
CCCOCN=C=C(C)O,0.0
CC#CN(O)COCCC,40.7
CC=C=[N+]([O-])COCCC,45.0

---

isomer,energy
SC1CNCCN1,0.0
CN(C=S)CCN,0.3
CC(S)/N=C/CN,8.7
NCC/N=C/CS,8.9
NCCNCC=S,18.0
NCCN1CC1S,26.8
NCCNC[C]S,62.4
NC/C=N/C[CH-][SH2+],73.1